Computed barriers for different R in [R]C(Cl)CCCF (loss of hydrogen chloride) (electronic energies, gas phase; products apart; closed-shell steps only; lowest routes found; ±0.6 kcal/mol)

R = 4-chlorophenyl: FCCCC(Cl)c1ccc(Cl)cc1 → Cl.FCC/C=C/c1ccc(Cl)cc1

| R | barrier relative to R = H (kcal/mol) | reaction energy (kcal/mol) |
|---|---|---|
| H | 0.0 | 19.6 |
| carbamoyl | -3.2 | 17.4 |
| vinyl | -7.8 | 15.1 |
| 4-chlorophenyl | -9.9 | 16.2 |
| silyl | -3.6 | 16.5 |
(R = H: 61.0 kcal/mol)